Hydrogen transfer between molecules, calculated barrier and reaction energy (gas phase, electronic energies; relative to the pair in contact; products in contact; from a machine-learned potential)

barrier, reaction energy in kcal/mol
- FC(F)/C=C/CCl.[OH-] → FC(F)/[C-]=C/CCl.O: 4.3 ± 0.6, -0.2 ± 0.6
- OCC/C=C\CCl.[CH2-]C#N → CC#N.OCC/[C-]=C\CCl: 27.9 ± 0.7, 20.1 ± 0.7
- C[O-].ClC/C=C\c1ccc(Cl)cc1 → CO.Cl/C=C/[CH-]c1ccc(Cl)cc1: 2.3 ± 0.9, -8.3 ± 0.9
- [C-]#N.[SiH3]/C=C/CCl → C#N.[SiH3]/C=C/[CH-]Cl: 12.8 ± 0.5, 8.3 ± 0.5
- F/C=C\CCl.[CH2-]C#N → CC#N.F/C=[C-]\CCl: 15.8 ± 0.6, 6.2 ± 0.6
- Nc1ccc(/C=C/CCl)cc1.[NH4+] → N.[NH2+]=C1C=CC(/C=C/CCl)=CC1: 20.6 ± 0.9, 17.7 ± 0.8
- C=C[O-].CC(=O)/C=C\CCl → C/C([O-])=C\C=C/Cl.C=CO: 10.6 ± 0.7, 4.9 ± 0.7
- ClC/C=C/C1CCC1.[OH-] → ClC/C=[C-]/C1CCC1.O: 4.3 ± 0.6, 2.5 ± 0.6
- C[O-].ClC/C=C/CCl → CO.ClC/[C-]=C/CCl: 7.3 ± 0.6, 5.8 ± 0.6
- C=CCCl.C[O-] → C=[C-]CCl.CO: 8.6 ± 0.4, 7.9 ± 0.4